Loss of methanethiol, calculated (electronic energies, gas phase; closed-shell steps only; machine-learned potential)

(barrier; kcal/mol)
CSC1(N)C(Cl)=CCN1C | CN1CC=C(Cl)C1=N.CS | 25.9 ± 0.7
CSC(O)N=C=C=CCCl | CS.O=CN=C=C=CCCl | 45.4 ± 0.7
CCNCC(N)SC | CCNCC=N.CS | 46.2 ± 0.6
C=C(SC)/C(C)=C(/C)N | C=C=C(C)C(C)=N.CS | 49.7 ± 0.6
CCCCCC(O)SC | CCCCCC=O.CS | 49.9 ± 0.6
CSSC([SiH3])B(C)C | CB(C)C([SiH3])=S.CS | 54.1 ± 0.6
CCCCCC(O)SC | CCCC/C=C/O.CS | 67.2 ± 0.6
C/C=C(/CO)SCC(Cl)SC | C/C=C(/CO)S/C=C/Cl.CS | 73.2 ± 2.1
CS/C(C)=C(\S)CN | C=C=C(S)CN.CS | 82.4 ± 0.6
CCSN(C)C(=O)SC | CN1SCCC1=O.CS | 85.2 ± 0.7